Hydrogen shift, carried by another molecule, calculated barrier and reaction energy (gas phase, electronic energies; relative to separate molecules; products apart, ions in contact; closed-shell steps only; ±0.03 eV)

(barrier, reaction energy; eV)
CCCSC.O=C(F)C#CO → CCCSC.O=C=CC(=O)F: 0.29, -1.65
C#[N+][O-].O=S(=O)(Cl)CO → O=S(=O)(Cl)CO.[C-]#[N+]O: 1.83, +0.64
CS(=O)(=O)CS(=O)(=O)Cl.O=CO → CS(=O)(O)=CS(=O)(=O)Cl.O=CO: 1.85, +1.25
C#[N+][O-].O=S(=O)(Cl)CC1CC1 → O=S(=O)(Cl)CC1CC1.[C-]#[N+]O: 2.14, +0.64
CC(=O)C(C)=O.CCPCCN → C=C([O-])C(C)=O.CCPCC[NH3+]: 2.20, +1.03
CNC.N#CCS(=O)(=O)Cl → C[NH2+]C.N#CC=S(=O)([O-])Cl: 2.27, -0.34
CN.O=S(=O)(Cl)COC(F)(F)F → C[NH3+].O=S([O-])(Cl)=COC(F)(F)F: 2.68, +1.03
O=S(=O)(Cl)CS.c1c[nH]cn1 → O=S([O-])(Cl)=CS.c1c[nH+]c[nH]1: 2.69, +0.89
O=S(=O)(Cl)CC(F)F.c1c[nH]cn1 → O=S([O-])(Cl)=CC(F)F.c1c[nH+]c[nH]1: 2.75, +0.89
CCCS(=O)(=O)Cl.CN(C)C → CCC=S(=O)([O-])Cl.C[NH+](C)C: 2.94, +0.86
NN.O=C(O)CCS(=O)(=O)Cl → N[NH3+].O=C(O)CC=S(=O)([O-])Cl: 2.95, +1.10
CN.O=S(=O)(Cl)CF → C[NH3+].O=S([O-])(Cl)=CF: 3.00, +1.21